[R]C1CO1 with cyanomethanide: calculated barriers for 14 substituents R (gas phase, electronic energies; relative to the pair in contact; lowest routes found; machine-learned potential, ±0.03 eV)

R = fluoro: FC1CO1.[CH2-]C#N → N#CCC(F)C[O-]

| R | barrier (eV) | reaction energy (eV) |
|---|---|---|
| 2-hydroxyethyl | 0.82 | -1.45 |
| propynyl | 0.53 | -1.72 |
| propargyl | 0.69 | -1.44 |
| cyclopropyl | 0.60 | -1.49 |
| 4-pyridyl | 0.61 | -1.54 |
| fluoro | 0.94 | -1.39 |
| methoxymethyl | 0.70 | -1.46 |
| chloromethyl | 0.70 | -1.52 |
| dimethylphosphino | 0.59 | -1.52 |
| cyano | 0.34 | -1.93 |
| H | 0.48 | -1.64 |
| phenyl | 0.64 | -1.49 |
| chloro | 0.89 | -1.75 |
| acetoxy | 0.76 | -1.55 |